Loss of hydrogen chloride: 4 computed examples (electronic energies, gas phase; products apart; closed-shell steps only; ±2 kJ/mol)

reaction energy in kJ/mol
C=C/C(C)=C/C(O)Cl | C=C/C(C)=C/C=O.Cl | 30
CNCC(O)(Cl)Cl | CNCC(=O)Cl.Cl | 7
CC1=CC[C@H](O)[C@@]1(C)Cl | C=C1C(C)=CCC1O.Cl | 79
CC[C@@H]1C=C[C@H](CCl)C=C1 | C=C1C=CC(CC)C=C1.Cl | 36